Isomers, calculated energies in eV (gas phase, electronic energies; best shapes found; from a machine-learned potential, ±0.019 eV)

isomer,energy
C/C(=N\c1c[nH]cc1C)ON,0.00
CC1=C(/N=C(\C)ON)CN=C1,0.40
C=C(/N=C1\CNC=C1C)ON,1.02
C[C@@]1(ON)N=C2[CH-][NH+]=C[C@]21C,3.11

isomer,energy
OC/C=C/O[SiH3],0.00
OC/C=C\O[SiH3],0.05
O=CC([SiH3])CO,0.46
O/C=C/C(O)[SiH3],1.10
C=COC(O)[SiH3],1.36
OC[C@@H]1O[C@@H]1[SiH3],1.56
OCC(O)C=[SiH2],1.71